Computed reactions and their energies (electronic energies, gas phase; relative to separate molecules; ±4 kJ/mol)

# CCOC1C=C1.NC(N)(O)N=O
* CCO[C@@H]1C[C@H]1OC(N)(N)N=O, energy change -145 kJ/mol  (addition)